Lowest calculated barriers found (gas phase, no zero-point energy; reactants and products apart; closed-shell steps only; machine-learned potential)

# COC(=O)/C=C/c1ccc(F)cc1.Cl

| product | barrier (kcal/mol) | reaction energy (kcal/mol) | kind |
|---|---|---|---|
| COC(=O)C/C=C1/C=CC(F)=CC1Cl | 35.1 ± 1.0 | +15.2 ± 1.0 | addition |

* * *

# COC(=O)/C=C/NC(C)=O.Cl

| product | barrier (kcal/mol) | reaction energy (kcal/mol) | kind |
|---|---|---|---|
| COC(O)(Cl)/C=C/NC(C)=O | 20.1 ± 0.8 | +10.8 ± 0.8 | addition |
| CO/C(O)=C\C(Cl)NC(C)=O | 28.1 ± 0.8 | +14.0 ± 0.8 | addition |
| CC(=O)N/C=C/C(=O)Cl.CO | 32.7 ± 0.8 | +12.7 ± 0.8 |  |

* * *

# COC(=O)/C=C/C=O.Cl

| product | barrier (kcal/mol) | reaction energy (kcal/mol) | kind |
|---|---|---|---|
| CO.O=C/C=C/C(=O)Cl | 32.5 ± 0.6 | +15.0 ± 0.6 |  |
| COC(=O)C(Cl)/C=C/O | 38.9 ± 0.6 | -5.3 ± 0.6 | addition |
| CO/C(O)=C\C(Cl)C=O | 39.1 ± 0.7 | +11.6 ± 0.6 | addition |
| COC(=O)CC(Cl)C=O | 45.5 ± 0.6 | -15.3 ± 0.6 | addition |
| COC(=O)C(Cl)CC=O | 46.6 ± 0.6 | -14.3 ± 0.6 | addition |

* * *

# COC(=O)/C=C\C(F)(F)F.Cl

| product | barrier (kcal/mol) | reaction energy (kcal/mol) | kind |
|---|---|---|---|
| CO/C(O)=C/C(Cl)C(F)(F)F | 18.9 ± 0.8 | +3.5 ± 0.8 | addition |
| COC(=O)CC(Cl)C(F)(F)F | 48.3 ± 0.8 | -23.0 ± 0.8 | addition |
| COC1=CC(Cl)C(F)(F)O1.F | 54.5 ± 0.8 | +9.2 ± 0.8 |  |
| C=CC(F)(F)F.COC(=O)Cl | 69.5 ± 0.8 | +3.2 ± 0.8 |  |

* * *

# COC(=O)/C=C/C(=O)O.Cl

| product | barrier (kcal/mol) | reaction energy (kcal/mol) | kind |
|---|---|---|---|
| COC(O)(Cl)/C=C/C(=O)O | 23.2 ± 0.7 | +8.2 ± 0.7 | addition |
| COC(=O)/C=C/C(O)(O)Cl | 25.6 ± 0.7 | +8.4 ± 0.7 | addition |
| CO/C(O)=C\C(Cl)C(=O)O | 39.0 ± 0.7 | +12.5 ± 0.7 | addition |
| COC(=O)C(Cl)C=C(O)O | 40.4 ± 0.7 | +5.0 ± 0.7 | addition |
| COC(=O)C(Cl)CC(=O)O | 47.0 ± 0.7 | -15.7 ± 0.7 | addition |
| COC(=O)CC(Cl)C(=O)O | 47.5 ± 0.7 | -15.3 ± 0.7 | addition |

* * *

# C#N.C=CC(=O)OC

| product | barrier (kcal/mol) | reaction energy (kcal/mol) | kind |
|---|---|---|---|
| COC1=CCN=CO1 | 36.4 ± 0.6 | +2.5 ± 0.6 | [4+2] cycloaddition |
| CO/C(O)=C/CC#N | 40.0 ± 0.6 | -5.2 ± 0.6 | addition |
| C=CC(=O)C#N.CO | 57.5 ± 0.6 | +14.9 ± 0.6 |  |
| C=C=C(OC)OC=N | 61.8 ± 0.6 | +37.2 ± 0.6 | addition |
| COC(=O)C1C=NC1 | 65.6 ± 0.6 | +2.8 ± 0.6 | [2+2] cycloaddition |
| COC(=O)C1CC=N1 | 70.8 ± 2.1 | +2.5 ± 0.6 | [2+2] cycloaddition |
| C/C=C(/OC)OC#N | 72.3 ± 0.6 | +18.8 ± 0.6 | addition |

* * *

# C#N.COC(=O)/C=C/c1ccco1

| product | barrier (kcal/mol) | reaction energy (kcal/mol) | kind |
|---|---|---|---|
| COC(=O)[C@@H]1C=N[C@@H]2C=COC2=C1 | 33.5 ± 1.0 | +0.2 ± 0.9 | [4+2] cycloaddition |
| COC(=O)[C@@H]1C=C2OC=C[C@@H]2C=N1 | 35.4 ± 0.9 | +2.2 ± 0.9 | [4+2] cycloaddition |
| COC(=O)/C=C/[C@@]12C=C[C@@H](N=C1)O2 | 37.4 ± 0.9 | +19.8 ± 0.9 | [4+2] cycloaddition |
| COC(=O)C(C#N)/C=C1\CC=CO1 | 45.3 ± 0.9 | -2.9 ± 0.9 | addition |
| COC(=O)/C=C/C1=C=CC(C=N)O1 | 93.5 ± 0.9 | +61.2 ± 0.9 | addition |

* * *

# C#N.COC(=O)/C=C\C(=O)O

| product | barrier (kcal/mol) | reaction energy (kcal/mol) | kind |
|---|---|---|---|
| COC(=O)C1C=C(O)OC=N1 | 38.8 ± 0.8 | +1.2 ± 0.8 | [4+2] cycloaddition |
| COC1=CC(C(=O)O)N=CO1 | 40.2 ± 0.8 | +4.0 ± 0.8 | [4+2] cycloaddition |
| COC(=O)/C=C\C(=O)OC=N | 54.5 ± 0.8 | -1.7 ± 0.8 | addition |
| CO/C(=C/CC(=O)O)OC#N | 80.8 ± 2.1 | +17.6 ± 0.8 | addition |

* * *

# C#N.COC(=O)/C=C/C(=O)OC

| product | barrier (kcal/mol) | reaction energy (kcal/mol) | kind |
|---|---|---|---|
| COC(=O)C1C=C(OC)OC=N1 | 39.2 ± 0.8 | +6.3 ± 0.8 | [4+2] cycloaddition |
| COC(=O)C=C=C(OC)OC=N | 60.9 ± 0.8 | +36.0 ± 0.8 | addition |
| COC(=O)C/C=C(/OC)OC#N | 74.0 ± 0.8 | +20.6 ± 0.8 | addition |
| C/N=C\OC(=O)/C=C/C(=O)OC | 83.3 ± 0.8 | -7.6 ± 0.8 |  |

* * *

# C#N.COC(=O)/C=C/Cl

| product | barrier (kcal/mol) | reaction energy (kcal/mol) | kind |
|---|---|---|---|
| CO/C=N\C(Cl)C=C=O | 57.4 ± 0.7 | +11.2 ± 0.6 |  |
| C/N=C\OC(=O)/C=C/Cl | 81.5 ± 0.6 | -7.7 ± 0.6 |  |
| O=C1CC(Cl)N=CCO1 | 83.4 ± 0.7 | -12.5 ± 0.6 |  |

* * *

# C#N.COC(=O)/C=C/S

| product | barrier (kcal/mol) | reaction energy (kcal/mol) | kind |
|---|---|---|---|
| COC(=O)C(C=N)C=S | 25.9 ± 0.6 | -3.4 ± 0.6 | addition |
| COC1=CC(S)N=CO1 | 39.0 ± 0.6 | +3.6 ± 0.7 | [4+2] cycloaddition |
| COC(=C=CS)OC=N | 61.2 ± 0.6 | +38.0 ± 0.6 | addition |
| C/N=C\OC(=O)/C=C/S | 66.1 ± 0.6 | -8.3 ± 0.6 |  |

* * *

# C#N.CC#C/C=C/C(=O)OC

| product | barrier (kcal/mol) | reaction energy (kcal/mol) | kind |
|---|---|---|---|
| COC(=O)C1C=C=C(C)C=N1 | 34.0 ± 0.8 | +7.7 ± 0.8 | [4+2] cycloaddition |
| COC(=O)C1C=C=C(C)N=C1 | 34.8 ± 0.8 | +9.0 ± 0.8 | [4+2] cycloaddition |
| COC(=O)C=C=C=C(C)C=N | 38.1 ± 0.8 | -1.4 ± 0.8 | addition |
| CC#CC(C#N)/C=C(\O)OC | 43.1 ± 0.8 | +5.7 ± 0.8 | addition |
| C=NC(C)=C=C=CC(=O)OC | 44.8 ± 0.8 | +5.5 ± 0.8 | addition |
| CC#CC=C=C(OC)OC=N | 62.5 ± 0.8 | +38.9 ± 0.8 | addition |